Calculated reactions, lowest barriers found (electronic energies, gas phase; products apart)

C=C(O)C#CSNC
- C=C(O)C=C=S.C=N: barrier 32 ± 1 kcal/mol, ΔE -1 ± 1 kcal/mol
- C/N=[S+]/[C-]=C=C(C)O: barrier 56 ± 1 kcal/mol, ΔE 27 ± 1 kcal/mol
- CNSC#CC(C)=O: barrier 57 ± 1 kcal/mol, ΔE -11 ± 1 kcal/mol
- C#CSNC.C=C=O: barrier 69 ± 1 kcal/mol, ΔE 20 ± 1 kcal/mol

CO[C@]1(C)C(C)=CN=C[C@@H]1N
- CO[C@@]1(C)C(N)=CN=C[C@H]1C: barrier 40 ± 1 kcal/mol, ΔE -5 ± 1 kcal/mol
- CO[C@H]1N=CC(C)=C(C)[C@H]1N: barrier 43 ± 1 kcal/mol, ΔE -6 ± 1 kcal/mol
- CO[C@]1(C)[C@@H](C)C=N[C@@H]2N[C@@H]21: barrier 56 ± 1 kcal/mol, ΔE 12 ± 1 kcal/mol
- C[C@H]1C=N[C@@H]2CO[C@@]1(C)[C@H]2N: barrier 58 ± 1 kcal/mol, ΔE -18 ± 1 kcal/mol
- CO[C@@]1(C)C=CN=C[C@@]1(C)N: barrier 64 ± 1 kcal/mol, ΔE 1 ± 1 kcal/mol
- CO[C@]12C[C@H](N=C[C@H]1C)[C@@H]2N: barrier 75 ± 2 kcal/mol, ΔE 7 ± 1 kcal/mol

C=C1C(C)CN1NC
- C=N.CC1=NCC1C: barrier 43 ± 1 kcal/mol, ΔE -5 ± 1 kcal/mol

O=C(F)C1(O)C[SiH2]1
- O=C=C(O)C[SiH2]F: barrier 22 ± 1 kcal/mol, ΔE -32 ± 1 kcal/mol
- O=C(F)C(=O)C[SiH3]: barrier 40 ± 1 kcal/mol, ΔE -17 ± 1 kcal/mol
- F.O=C1C[SiH2]C1=O: barrier 41 ± 1 kcal/mol, ΔE 11 ± 1 kcal/mol
- C[SiH2]C(=O)C(=O)F: barrier 79 ± 1 kcal/mol, ΔE -18 ± 1 kcal/mol